Isomers, calculated energies in eV (electronic energies, gas phase; best shapes found; ±0.03 eV)

isomer,energy
CCP(C)NC(=O)CF,0.00
CP(C)CNC(=O)CF,0.39
CP(C)C/N=C(/O)CF,1.17
CP(C)COC(=N)CF,1.24
CP(C)CN/C(O)=C\F,1.70
CP(C)C[NH2+]/C([O-])=C\F,2.49